Loss of hydrogen fluoride, calculated (gas phase, electronic energies; closed-shell steps only; machine-learned potential)

(barrier; kcal/mol)
- C[C@H]1NN[C@H](Cl)[C@]1(O)F → C[C@H]1NN[C@H](Cl)C1=O.F: 46 ± 1
- FNC1(F)CS1 → F.[CH]SC(=N)F: 50 ± 1
- N#CCC(NF)C(=O)O → F.N#CCC(=N)C(=O)O: 47 ± 1
- FO[C@]12N[C@H]1COS2 → F.O=C1N=CCOS1: 13 ± 2
- CNNC(O)C(=O)F → CNNC(O)=C=O.F: 65 ± 1
- C=C(F)C(=C)C(O)COC → C#CC(=C)C(O)COC.F: 76 ± 1
- NC(F)C(=O)O → F.[NH2+]=CC(=O)[O-]: 23 ± 1
- C[C@H](CO)[C@H](F)CF → CC(/C=C\F)CO.F: 66 ± 1
- CC(=O)CC(NC(F)F)C(=O)O → CC(=O)CC(/N=C\F)C(=O)O.F: 56 ± 1
- CS(=O)C(NC(F)(F)F)C(=O)O → CS(=O)C(N=C(F)F)C(=O)O.F: 64 ± 1
- O=C(O)C(F)Nc1ccncc1 → F.O=C(O)/C=N\c1ccncc1: 57 ± 1
- CCC(C)(F)CC(=S)S → C/C=C(\C)CC(=S)S.F: 59 ± 1
- FNC1(F)CS1 → F.F/N=C1\CS1: 55 ± 1
- CC1=C(CF)NC1 → C=C1NC=C1C.F: 69 ± 1
- O=NC1(F)CSCN1 → F.O=NC1=CSCN1: 51 ± 1